Isomers by computed energy, eV (gas phase, electronic energies; best shapes found; from a machine-learned potential, ±0.03 eV)

C[C@@H](O)[C@H](OCCl)C(F)=P < CC(O)/C(OCCl)=C(/F)P < C[C@@H]1O[C@@]1(OCCl)[C@H](F)P
0.00, 0.16, 0.48